Calculated reactions, lowest barriers found (electronic energies, gas phase; reactants and products apart; closed-shell steps only)

reactant: C=CO[C@](C)(N)[C@H](C)N
product: CC(=N)C(C)N.CC=O
reaction energy: 0.22 ± 0.03 eV
barrier: 1.41 ± 0.03 eV

reactant: C=CO[C@](C)(N)[C@H](C)N
product: C=C(N)C(C)N.CC=O
reaction energy: 0.29 ± 0.03 eV
barrier: 1.69 ± 0.03 eV

reactant: C=CO[C@](C)(N)[C@H](C)N
product: C=CO.CC(=N)C(C)N
reaction energy: 0.62 ± 0.03 eV
barrier: 2.02 ± 0.03 eV

reactant: C=CO[C@](C)(N)[C@H](C)N
product: C#C.C[C@H](N)[C@@](C)(N)O
reaction energy: 1.26 ± 0.03 eV
barrier: 3.53 ± 0.03 eV

---

reactant: CSC(OC(C)(C)O)SC
product: CC(C)=O.CSC(O)SC
reaction energy: 0.40 ± 0.03 eV
barrier: 1.92 ± 0.03 eV

reactant: CSC(OC(C)(C)O)SC
product: C=C(C)O.CSC(O)SC
reaction energy: 0.88 ± 0.03 eV
barrier: 2.54 ± 0.03 eV

reactant: CSC(OC(C)(C)O)SC
product: CC(C)(O)OC=S.CSC
reaction energy: 0.43 ± 0.03 eV
barrier: 3.42 ± 0.03 eV

reactant: CSC(OC(C)(C)O)SC
product: C.CSC(OC(C)=O)SC
reaction energy: -0.07 ± 0.03 eV
barrier: 3.58 ± 0.03 eV

---

reactant: CC1C=CC(C)(C)C1
product: C.CC1=CC=C(C)C1
reaction energy: 0.59 ± 0.01 eV
barrier: 3.26 ± 0.01 eV

---

reactant: N[C@]12[C]OC[C@H]1O2
product: C=COC(N)=C=O
reaction energy: -1.39 ± 0.02 eV
barrier: 0.38 ± 0.02 eV

reactant: N[C@]12[C]OC[C@H]1O2
product: NC#COCC=O
reaction energy: -0.56 ± 0.02 eV
barrier: 1.33 ± 0.09 eV

reactant: N[C@]12[C]OC[C@H]1O2
product: N=C1[C@@H]2OC[C@H]1O2
reaction energy: -1.30 ± 0.02 eV
barrier: 1.96 ± 0.02 eV

---

reactant: C=C1CCN1O.OC1=C[C@]23C[C@]12O3
product: C[C@]1([C@@H]2C(=O)[C@@]34C[C@@]23O4)CCN1O
reaction energy: -1.78 ± 0.04 eV
barrier: 0.66 ± 0.04 eV

---

reactant: C#CCS[C@H]1O[C@@]1(C)Br
product: C=C=COC(C)(Br)C=S
reaction energy: -0.16 ± 0.03 eV
barrier: 2.22 ± 0.03 eV

reactant: C#CCS[C@H]1O[C@@]1(C)Br
product: C#CCSC(C)(Br)C=O
reaction energy: -0.79 ± 0.03 eV
barrier: 2.42 ± 0.09 eV

reactant: C#CCS[C@H]1O[C@@]1(C)Br
product: C#CCSC(=O)C(C)Br
reaction energy: -1.31 ± 0.03 eV
barrier: 2.48 ± 0.09 eV

reactant: C#CCS[C@H]1O[C@@]1(C)Br
product: C=C=CC(C)(Br)OC=S
reaction energy: -0.67 ± 0.03 eV
barrier: 2.67 ± 0.03 eV

reactant: C#CCS[C@H]1O[C@@]1(C)Br
product: C#CCSC(O)C(=C)Br
reaction energy: -0.35 ± 0.03 eV
barrier: 2.89 ± 0.03 eV

---

reactant: C#CC(O)NN.CC(=C=O)C=O
product: C#CC(O)(NN)C(=O)/C(C)=C\O
reaction energy: -1.08 ± 0.04 eV
barrier: 1.84 ± 0.04 eV

---

reactant: C[C@H]1O[C@H]1C#CF
product: C=COC=C=CF
reaction energy: -0.68 ± 0.02 eV
barrier: 1.74 ± 0.02 eV

reactant: C[C@H]1O[C@H]1C#CF
product: CC1C=C=C(F)O1
reaction energy: -0.52 ± 0.02 eV
barrier: 2.29 ± 0.02 eV

reactant: C[C@H]1O[C@H]1C#CF
product: CC(=O)CC#CF
reaction energy: -1.12 ± 0.02 eV
barrier: 2.33 ± 0.09 eV

reactant: C[C@H]1O[C@H]1C#CF
product: C=CC(O)C#CF
reaction energy: -0.28 ± 0.02 eV
barrier: 2.73 ± 0.02 eV

---

reactant: C/C=C/N(C)C(=S)CN
product: C=C[CH-]/[N+](C)=C(\S)CN
reaction energy: 1.97 ± 0.03 eV
barrier: 2.42 ± 0.03 eV

reactant: C/C=C/N(C)C(=S)CN
product: C/C=C/N(C)[C]S.C=N
reaction energy: 2.75 ± 0.03 eV
barrier: 2.61 ± 0.03 eV

reactant: C/C=C/N(C)C(=S)CN
product: C/C=C/[NH+](C)C1([S-])CN1
reaction energy: 2.05 ± 0.03 eV
barrier: 2.91 ± 0.03 eV

reactant: C/C=C/N(C)C(=S)CN
product: C#CC.C/N=C(\S)CN
reaction energy: 1.81 ± 0.03 eV
barrier: 3.36 ± 0.03 eV

reactant: C/C=C/N(C)C(=S)CN
product: CCC1NCC(=S)N1C
reaction energy: -0.75 ± 0.03 eV
barrier: 3.80 ± 0.03 eV

---

reactant: FC(F)N1CC1CCl
product: F/C=N\CC(F)CCl
reaction energy: -0.42 ± 0.02 eV
barrier: 2.68 ± 0.02 eV

reactant: FC(F)N1CC1CCl
product: FC(F)N1CC(Cl)C1
reaction energy: -0.09 ± 0.02 eV
barrier: 2.76 ± 0.02 eV

reactant: FC(F)N1CC1CCl
product: F/C=N/C(CF)CCl
reaction energy: -0.34 ± 0.02 eV
barrier: 2.83 ± 0.02 eV

reactant: FC(F)N1CC1CCl
product: FC(F)NC/C=C/Cl
reaction energy: -0.39 ± 0.02 eV
barrier: 3.01 ± 0.02 eV

reactant: FC(F)N1CC1CCl
product: C=C1CN1C(F)F.Cl
reaction energy: 1.23 ± 0.02 eV
barrier: 3.33 ± 0.03 eV

---

reactant: B/C(Cl)=C/C(C)=C=CN
product: BC(Cl)/C=C(/C)C#CN
reaction energy: 0.24 ± 0.03 eV
barrier: 1.98 ± 0.03 eV

reactant: B/C(Cl)=C/C(C)=C=CN
product: B[C@H](Cl)[C@H]1C(C)=C1C=N
reaction energy: 0.82 ± 0.03 eV
barrier: 2.00 ± 0.03 eV

reactant: B/C(Cl)=C/C(C)=C=CN
product: B/C(Cl)=C/C(C)=C\C=N
reaction energy: -0.69 ± 0.03 eV
barrier: 2.24 ± 0.03 eV

---

reactant: C\N=C/C(/C=C/OC)=N\C
product: C=NC(=C\NC)/C=C/OC
reaction energy: 0.16 ± 0.03 eV
barrier: 2.02 ± 0.03 eV

reactant: C\N=C/C(/C=C/OC)=N\C
product: C=N/C=C(/C=C/OC)NC
reaction energy: -0.06 ± 0.03 eV
barrier: 2.04 ± 0.03 eV

reactant: C\N=C/C(/C=C/OC)=N\C
product: C=N[C@H]1/C(=N\C)C[C@H]1OC
reaction energy: 0.40 ± 0.03 eV
barrier: 2.66 ± 0.03 eV

reactant: C\N=C/C(/C=C/OC)=N\C
product: C/N=C\C(=C\C1CO1)NC
reaction energy: 0.48 ± 0.03 eV
barrier: 2.95 ± 0.03 eV